Computed reactant, transition state and product (electronic energies, gas phase; from a machine-learned potential, ±2 kJ/mol)

C/C(Br)=C/C#CCO → Br.C=C=CC#CCO (loss of hydrogen bromide)

15
reactant, positions in Å
C -2.29 1.13 2.04
C -1.08 0.66 1.28
Br 0.58 0.88 2.15
C -1.13 0.12 0.05
C -0.01 -0.34 -0.69
C 0.94 -0.73 -1.34
C 2.15 -1.19 -2.02
O 3.28 -0.39 -1.71
H -2.00 1.56 2.99
H -2.83 1.87 1.46
H -2.96 0.29 2.23
H -2.10 0.02 -0.40
H 2.02 -1.12 -3.10
H 2.32 -2.24 -1.77
H 3.28 -0.26 -0.76

15
transition state, 282 kJ/mol above the reactant
C -2.15 1.08 1.84
C -1.76 0.45 0.68
Br 0.89 0.65 1.85
C -1.54 -0.12 -0.47
C -0.30 -0.51 -1.03
C 0.81 -0.80 -1.40
C 2.24 -1.03 -1.60
O 3.00 -0.02 -0.98
H -1.00 1.13 2.21
H -2.49 2.11 1.74
H -2.67 0.46 2.57
H -2.46 -0.28 -1.03
H 2.49 -1.01 -2.66
H 2.49 -2.02 -1.21
H 2.62 0.16 -0.11

15
product, 117 kJ/mol relative to the reactant
C -2.70 0.86 1.65
C -2.28 0.39 0.51
Br 1.54 0.33 2.30
C -1.84 -0.08 -0.64
C -0.45 -0.32 -0.87
C 0.72 -0.53 -1.09
C 2.16 -0.74 -1.29
O 2.93 0.42 -1.06
H 0.69 0.05 1.19
H -2.77 1.92 1.81
H -2.98 0.19 2.45
H -2.53 -0.29 -1.44
H 2.35 -1.04 -2.32
H 2.49 -1.57 -0.64
H 2.84 0.66 -0.14

Changing bonds at start, saddle and product (Å; atoms numbered as listed): C1–H9 1.08, 1.21, 3.51; C2–Br3 1.89, 2.90, 4.22; Br3–H9 2.81, 1.98, 1.43